[1,3] hydrogen shift, calculated reaction energy (electronic energies, gas phase; closed-shell steps only; machine-learned potential, ±3 kJ/mol)

(reaction energy; kJ/mol)
C=NC(=O)CC#CC>>C=N/C(O)=C\C#CC  38
C=C(C)CC(=O)/N=C/P(C)C>>C=C(C)/C=C(O)/N=C/P(C)C  38
O=C(CBr)/N=C\[SiH3]>>OC(=C/Br)/N=C\[SiH3]  69
C=C(C)CC(=O)/N=C/C(C)C>>C=C(C)/C=C(O)\N=C\C(C)C  47
CC1(S)NCC(O)=C=C1O>>CC1([S-])[NH2+]CC(O)=C=C1O  49
CCCC(=O)/N=C/CC#N>>CCCC(=O)N/C=C\C#N  -60
CC(=S)C1=CCC(C)C1>>C=C(S)C1=CCC(C)C1  24
CCc1cccc(CC(=O)O)c1>>CCC1=CC=C/C(=C\C(=O)O)C1  110
O=C(O)C/C=N/C(=O)CCCl>>O=C(O)C/C=N/C(O)=C/CCl  55
CC(C)(C)/C=N/C(=O)CC#N>>CC(C)(C)/C=N/C(O)=C\C#N  31
CN(C#CS)OCC(=N)O>>CN(C#CS)OCC(N)=O  -48
C[C@]1(Cl)C(C=O)=C=CC[C@@H]1N>>C[C@]1(Cl)C(C=O)=[C-]C=C[C@@H]1[NH3+]  118
CCc1cccc(S(C)=O)c1>>[CH2-][S+](O)c1cccc(CC)c1  123
C#CC/C=N/C(=O)COC>>C#CC/C=[NH+]/C([O-])=C/OC  116
C=NC(=O)Cc1ccc(Cl)cc1>>C=NC(=O)/C=C1\C=CC(Cl)=CC1  119